Easiest reactions found, calculated (electronic energies, gas phase; reactants and products apart; machine-learned potential)

reactant: C[C@@]12CSC[C@]1(C=O)CS2
product: C=C1CSC/C(=C\O)CS1
reaction energy: 57 ± 3 kJ/mol
barrier: 220 ± 3 kJ/mol

reactant: C[C@@]12CSC[C@]1(C=O)CS2
product: C=C(C=O)CSCC(C)=S
reaction energy: 60 ± 3 kJ/mol
barrier: 230 ± 9 kJ/mol

reactant: C[C@@]12CSC[C@]1(C=O)CS2
product: C=S.CC1=C(C=O)CSC1
reaction energy: 113 ± 3 kJ/mol
barrier: 232 ± 9 kJ/mol

reactant: C[C@@]12CSC[C@]1(C=O)CS2
product: CC1=CSCC1(C=O)CS
reaction energy: 9 ± 3 kJ/mol
barrier: 235 ± 9 kJ/mol

reactant: C[C@@]12CSC[C@]1(C=O)CS2
product: CC1=CSC/C(=C\O)CS1
reaction energy: 47 ± 3 kJ/mol
barrier: 239 ± 3 kJ/mol

reactant: C[C@@]12CSC[C@]1(C=O)CS2
product: C[C@@]1([S-])CSC[C@@]12C=[O+]C2
reaction energy: 281 ± 9 kJ/mol
barrier: 290 ± 3 kJ/mol

* * *

reactant: C#CC(O)F.N/C(F)=C/C=S
product: N[C@@]1(F)C=CSC=C1[C@@H](O)F
reaction energy: -257 ± 3 kJ/mol
barrier: 83 ± 3 kJ/mol

reactant: C#CC(O)F.N/C(F)=C/C=S
product: N[C@@]1(F)C=CSC([C@H](O)F)=C1
reaction energy: -244 ± 3 kJ/mol
barrier: 92 ± 3 kJ/mol

reactant: C#CC(O)F.N/C(F)=C/C=S
product: N=C(F)[C@@H](C=S)/C=C/[C@@H](O)F
reaction energy: -157 ± 3 kJ/mol
barrier: 131 ± 3 kJ/mol

reactant: C#CC(O)F.N/C(F)=C/C=S
product: N=C(F)[C@@H](C=S)/C=C/[C@H](O)F
reaction energy: -160 ± 3 kJ/mol
barrier: 164 ± 3 kJ/mol

reactant: C#CC(O)F.N/C(F)=C/C=S
product: C#C[C@@H](F)O[C@](N)(F)CC=S
reaction energy: -58 ± 3 kJ/mol
barrier: 180 ± 3 kJ/mol

* * *

reactant: C=C1OC1COC
product: COCC1CC1=O
reaction energy: -32 ± 1 kJ/mol
barrier: 127 ± 8 kJ/mol

reactant: C=C1OC1COC
product: C=C(C=O)COC
reaction energy: -127 ± 1 kJ/mol
barrier: 250 ± 9 kJ/mol

reactant: C=C1OC1COC
product: C#CC(O)COC
reaction energy: -13 ± 1 kJ/mol
barrier: 313 ± 1 kJ/mol